Computed barriers for different R in [R]C=CCCl with chloride (gas phase, electronic energies; relative to the pair in contact; products in contact; lowest routes found)

R = chloromethyl: ClC/C=C/CCl.[Cl-] → C=CC(Cl)CCl.[Cl-]

barrier, reaction energy (kcal/mol)
fluoromethyl: 18.4 ± 0.5, -1.4 ± 0.5
chloromethyl: 20.1 ± 0.5, +0.8 ± 0.5
isopropyl: 20.6 ± 0.6, -2.5 ± 0.6
ethyl: 21.0 ± 0.5, -2.9 ± 0.5
allyl: 21.5 ± 0.6, -1.9 ± 0.6
amino: 21.6 ± 0.5, +9.0 ± 0.4
aminomethyl: 22.4 ± 0.5, +0.9 ± 0.5
oxiranyl: 23.6 ± 0.6, +1.3 ± 0.6
methylthio: 23.8 ± 0.5, +2.0 ± 0.5
acetyl: 24.6 ± 0.6, +2.5 ± 0.6
trifluoromethoxy: 24.7 ± 0.7, +3.2 ± 0.7
4-aminophenyl: 25.8 ± 0.8, +1.9 ± 0.8
4-fluorophenyl: 26.1 ± 0.8, +1.6 ± 0.8
4-cyanophenyl: 26.6 ± 0.9, +1.7 ± 0.9
4-nitrophenyl: 26.7 ± 1.0, +1.8 ± 1.0
4-chlorophenyl: 27.2 ± 0.8, +2.5 ± 0.8
2-hydroxyethyl: 29.2 ± 0.6, +7.7 ± 0.6